Lowest calculated barriers found (gas phase, no zero-point energy; products apart; closed-shell steps only)

product, barrier, reaction energy (eV)

Start: CC(F)CO
C=CCO.F	2.50 ± 0.02	0.80 ± 0.02  (loss of hydrogen fluoride)
C/C=C\O.F	2.77 ± 0.02	0.55 ± 0.02  (loss of hydrogen fluoride)
CC1CO1.F	2.91 ± 0.02	1.14 ± 0.02  (loss of hydrogen fluoride)
C=C(C)F.O	3.44 ± 0.02	0.49 ± 0.02  (loss of water)
CC(F)C=O.[H][H]	4.17 ± 0.02	1.24 ± 0.02  (loss of hydrogen)
CC(C)(O)F	4.47 ± 0.02	-0.54 ± 0.02
CCC(O)F	4.82 ± 0.02	-0.31 ± 0.02
Start: CP(C)CC(CO)CC#N
CP(C)CC1COC(=N)C1	2.80 ± 0.03	-0.15 ± 0.03
C=O.CP(C)CCCC#N	4.17 ± 0.03	0.88 ± 0.03  (loss of formaldehyde)
C=PC.CC(CO)CC#N	4.44 ± 0.03	1.26 ± 0.03
CP(C)C.N#C/C=C/CO	4.61 ± 0.03	1.03 ± 0.03
CP(C)CC1(CO)CC1=N	4.98 ± 0.03	1.63 ± 0.03
Start: NC1=NC=C=NC1
C=C(N)/N=C\C#N	0.55 ± 0.09	-1.47 ± 0.02  (ring opening)
C#CN=C.N#CN	1.88 ± 0.02	0.51 ± 0.02  (retro-[4+2] cycloaddition)
N=C1CN=C=CN1	2.02 ± 0.02	-0.02 ± 0.02  ([1,3] hydrogen shift)
NC1C=N[C]C=N1	2.27 ± 0.09	0.69 ± 0.02  ([1,6] hydrogen shift)
NC1=NCC#[N+][CH-]1	2.42 ± 0.02	0.42 ± 0.02  (hydrogen shift)
NC12CN=C1C=N2	2.82 ± 0.09	1.45 ± 0.02  (ring closure (ring of 4))
Start: CN1CCCC(C)(N)S1
C=C1CCCN(C)S1.N	3.21 ± 0.03	0.76 ± 0.03  (loss of ammonia)
C=NCCCC(C)(N)S	3.27 ± 0.09	0.33 ± 0.03
C=CCC(C)(N)SNC	3.29 ± 0.03	0.68 ± 0.03
C=C(N)SN(C)CCC	4.58 ± 0.09	0.79 ± 0.03
CCCN(C)SC(C)=N	4.70 ± 0.03	0.49 ± 0.03
Start: CC1=C=C(CCF)CCNO1
CC(=O)C1=C(CCF)CCN1	0.91 ± 0.09	-3.57 ± 0.03  ([1,3] shift of a group)
CC#C/C(=C\C[NH2+][O-])CCF	3.04 ± 0.03	0.45 ± 0.03
Start: C=CC(C)(C)O/C=C\NN
CC(C)=CCC(C=O)NN	1.27 ± 0.03	-0.72 ± 0.03  ([3,3] sigmatropic shift)